Computed activation energies (gas phase, electronic energies; relative to separate molecules; ±0.7 kcal/mol)

product, barrier (kcal/mol)

Reactions of CN1BN1.O=C1N/C1=C/F
CN1BOC2(N/C2=C/F)N1	3.1

Reactions of CNCC1=NC1.O=C1C(=O)N1O
C/N=C(/CNC)ON1C(=O)C1=O	27.4

Reactions of CC(C)[SiH2]N.CCC(C)=N
CC[C@H](C)N[Si@H](N)C(C)C	32.2  (addition)
CCC(C)(N)N[SiH2]C(C)C	46.6  (addition)